Isomers by computed energy, kcal/mol (gas phase, no zero-point energy; best shapes found; machine-learned potential, ±0.6 kcal/mol)

isomer,energy
CCNC1=C(F)CCN1,0.0
C=C(F)/C(=N\CC)NC,2.8
C=C(F)/C(=N\C)NCC,3.2
C=N/C(NCC)=C(\C)F,6.9
CCN1/C(=N/C)C1(C)F,23.3

isomer,energy
F[C@@H]1OC=N[C@@H]1C=S,0.0
FC1OCN=C1C=S,1.7
FC1=C(C=S)NCO1,12.1
FC1OCN2[S+]3[CH-]C123,32.6